Computed barriers and reaction energies (gas phase, electronic energies; relative to the pair in contact; products in contact)

C=CCC1=CC(=O)[CH:1]=CC1=O.C[S-:2]>>C=CCC1=CC(=O)[CH:1]([S:2]C)C=C1[O-]
formed C1–S2
ΔE -1.2 ± 0.9 kcal/mol   activation energy 2.5 ± 0.9 kcal/mol

C=CCC1=[CH:1]C(=O)C=CC1=O.C[S-:2]>>C=CCC1=C([O-])C=CC(=O)[CH:1]1[S:2]C
formed C1–S2
ΔE -1.6 ± 0.9 kcal/mol   activation energy 3.8 ± 0.9 kcal/mol

C[S-:4].O=C1C=CC(=O)[C:1](C[CH:2]=[CH2:3])=C1>>C[S:4][CH2:3][C@H:2]1C[C@@:1]12C=C([O-])C=CC2=O
formed C1–C2, C3–S4
ΔE 2.8 ± 0.9 kcal/mol   activation energy 26.7 ± 2.2 kcal/mol

C=CCC1=CC(=[O:1])C=CC1=O.C[S-:2]>>C=CCc1cc([O:1][S:2]C)ccc1[O-]
formed O1–S2
ΔE 5.6 ± 0.9 kcal/mol   activation energy 52.1 ± 2.2 kcal/mol

---

CS(=O)(=O)C1=CC(=O)C=[CH:1]C1=O.C[S-:2]>>CS(=O)(=O)C1=CC([O-])=C[CH:1]([S:2]C)C1=O
formed C1–S2
ΔE -1.4 ± 1.0 kcal/mol   activation energy 2.8 ± 1.0 kcal/mol

C[S-:3].O=C1C=CC(=O)C([S:1](=O)(=O)[CH3:2])=C1>>C[S:3][CH3:2].O=C1C=CC(=O)C([S:1](=O)[O-])=C1
broken S1–C2; formed C2–S3
ΔE 1.4 ± 1.0 kcal/mol   activation energy 63.4 ± 1.1 kcal/mol

---

CS(=O)C1=CC(=O)C=[CH:1]C1=O.C[S-:2]>>CS(=O)C1=CC([O-])=C[CH:1]([S:2]C)C1=O
formed C1–S2
ΔE 2.8 ± 0.9 kcal/mol   activation energy 5.4 ± 0.9 kcal/mol

CS(=O)C1=[CH:1]C(=O)C=CC1=O.C[S-:2]>>CS(=O)C1=C([O-])C=CC(=O)[CH:1]1[S:2]C
formed C1–S2
ΔE -6.6 ± 0.9 kcal/mol   activation energy 19.9 ± 2.2 kcal/mol

CS(=O)C1=CC(=O)C=CC1=[O:1].C[S-:2]>>CS(=O)c1cc([O-])ccc1[O:1][S:2]C
formed O1–S2
ΔE 8.2 ± 0.9 kcal/mol   activation energy 50.2 ± 2.2 kcal/mol

---

C[S-:2].NC[C:1]1=CC(=O)C=CC1=O>>C[S:2][C:1]1(CN)C=C([O-])C=CC1=O
formed C1–S2
ΔE 0.9 ± 0.8 kcal/mol   activation energy 6.1 ± 0.8 kcal/mol

NCC1=CC(=[O:1])C=CC1=O.[CH3:2][S-:3]>>NCc1cc([O:1][CH2:2][SH:3])ccc1[O-]
broken C2–H4; formed O1–C2, S3–H4
ΔE -1.1 ± 0.8 kcal/mol   activation energy 58.8 ± 0.9 kcal/mol

---

CC(=O)O[C:1]1=CC(=O)C=CC1=O.C[S-:2]>>CC(=O)O[C:1]1([S:2]C)C=C([O-])C=CC1=O
formed C1–S2
ΔE 2.6 ± 1.0 kcal/mol   activation energy 4.0 ± 1.0 kcal/mol

---

C[S-:2].O=C1C=C(c2ccco2)C(=O)[CH:1]=C1>>C[S:2][CH:1]1C=C([O-])C=C(c2ccco2)C1=O
formed C1–S2
ΔE 2.2 ± 1.1 kcal/mol   activation energy 4.7 ± 1.1 kcal/mol

C[S-:2].O=C1C=CC(=O)[C:1](c2ccco2)=C1>>C[S:2][C:1]1(c2ccco2)C=C([O-])C=CC1=O
formed C1–S2
ΔE 7.5 ± 1.1 kcal/mol   activation energy 8.1 ± 1.1 kcal/mol

---

C#CC1=[CH:1]C(=O)C=CC1=O.C[S-:2]>>C#CC1=C([O-])C=CC(=O)[CH:1]1[S:2]C
formed C1–S2
ΔE -6.8 ± 0.8 kcal/mol   activation energy 0.5 ± 0.8 kcal/mol

C#CC1=CC(=O)C=[CH:1]C1=O.C[S-:2]>>C#CC1=CC([O-])=C[CH:1]([S:2]C)C1=O
formed C1–S2
ΔE 0.4 ± 0.8 kcal/mol   activation energy 1.4 ± 0.9 kcal/mol

---

C[Si](C)(C)C1=[CH:1]C(=O)C=CC1=O.[O-]N=[O:2]>>C[Si](C)(C)C1=C([O-])C=CC(=O)[CH:1]1[O:2]N=O
formed C1–O2
ΔE 6.2 ± 1.1 kcal/mol   activation energy 8.7 ± 1.1 kcal/mol